Easiest reactions found, calculated (gas phase, electronic energies; products apart; closed-shell steps only; ±1.7 kJ/mol)

# C/C=C(\OC(C)=O)C1CC1

| product | barrier (kJ/mol) | reaction energy (kJ/mol) |
|---|---|---|
| CC(=O)C(C)C(=O)C1CC1 | 237 | -24 |
| C=CC(=O)C1CC1.CC=O | 258 | 102 |
| CC(=O)O.CC=C=C1CC1 | 285 | 152 |
| C/C=C(\O)C1CC1.C=C=O | 307 | 146 |